Easiest calculated reactions found for OB(O)C1CN1, by partner (gas phase, no zero-point energy; relative to separate molecules; closed-shell steps only; ±0.6 kcal/mol)

- formonitrile oxide → [O-]/N=C\[NH+]1CC1B(O)O (barrier 11.8 kcal/mol, reaction energy -0.7 kcal/mol)
- formic acid → OB(O)C1CN1C(O)O (barrier 40.4 kcal/mol, reaction energy +0.1 kcal/mol)
- vinyl alcohol → C[C@@H](O)OB(O)[C@H]1CN1 (barrier 49.0 kcal/mol, reaction energy -17.6 kcal/mol)
- nitrone → CN1COB(O)C(N)CO1 (barrier 49.4 kcal/mol, reaction energy -29.7 kcal/mol)
- methyl vinyl ether → CO[C@@H](C)N1C[C@@H]1B(O)O (barrier 57.9 kcal/mol, reaction energy -17.0 kcal/mol)
- methanol → CC/[NH+]=C\[B-](O)(O)O (barrier 82.2 kcal/mol, reaction energy -28.2 kcal/mol)